[3,3] sigmatropic shift, calculated (electronic energies, gas phase; closed-shell steps only; from a machine-learned potential)

barrier, reaction energy in kJ/mol
- C=C(C)[SiH2]C(O)C=N → CC(=[SiH2])CN/C=C\O: 235 ± 2, 135 ± 2
- C=CC(N)NC(=C)N → N=C(N)CC/C=C/N: 153 ± 2, -66 ± 2
- O=C1OCC(=S)/C(=C/F)O1 → O=C1OCC(=C=CF)SO1: 332 ± 3, 127 ± 3
- C=C(NCC)C1CNC=NO1 → CCNC1=CCNC(N=O)C1: 207 ± 3, 51 ± 3
- C=CC1C(=O)C1=C=S → S=C=C=C1C=CCO1: 105 ± 9, -109 ± 2
- CC1=COC1(CN)N=S → CC1(C=O)SN=C1CN: 108 ± 9, -169 ± 9
- C=COC1C=C(Cl)CC1 → O=CCC1(Cl)C=CCC1: 140 ± 3, -66 ± 3
- C=C=C(CC(C)O)ON=C=O → C=C(OC#N)C(=O)CC(C)O: 60 ± 3, -230 ± 3
- C=CN(C)C(F)=C=CC → C/N=C\CC(C)C#CF: 209 ± 3, 64 ± 3
- N#CC(=S)C(N)OC1=C(Br)C1 → N#C/C(=C\N)SC1(Br)CC1=O: 33 ± 3, -169 ± 3
- C=C=C(CC(C)O)ON=C=O → CC(O)CC#CCC(=O)N=O: 153 ± 3, 10 ± 9
- C/C=C1/NCC(=C=O)O1 → C=C1OC(=N)C(C)C1=O: 218 ± 9, -164 ± 3